Computed reactions, easiest found (gas phase, no zero-point energy; products apart; closed-shell steps only; from a machine-learned potential, ±0.03 eV)

Start: CCC(C)(CC)C(C)F
* C=CC(C)(CC)CC.F, Ea = 2.60 eV, ΔE = 0.68 eV  (loss of hydrogen fluoride)
* CC[C@@]1(C)CC[C@H]1C.F, Ea = 3.85 eV, ΔE = 0.73 eV  (loss of hydrogen fluoride)